Calculated barriers (electronic energies, gas phase; relative to separate molecules; closed-shell steps only; from a machine-learned potential)

reaction, barrier (kJ/mol)
CC(=O)OP.CC[C@@H]1S[C@@H]1P>>CC[C@@H]1S[C@@H]1P[C@](C)(O)OP  223 ± 3
CC(=O)OP.CC[C@@H]1S[C@@H]1P>>CC[C@@H]1S[C@@H]1PO[C@@H](C)OP  248 ± 3
CC(=O)OP.CC[C@@H]1S[C@@H]1P>>CC=O.CC[C@@H]1S[C@@H]1POP  277 ± 3
CSN1COON=C1C>>C=O.CS/N=C(\C)N=O  64 ± 3
CSN1COON=C1C>>CSN(C=O)/C(C)=N\O  97 ± 9
CSN1COON=C1C>>CSN(C=O)C(C)N=O  165 ± 3
CSN1COON=C1C>>C=S.CC1=NCOON1  210 ± 3
BrCC1CCC1.C=P(C)(C)C>>CP(C)(C)(C)C(Br)C1CCC1  130 ± 3
C=COC.N#CCCBr>>COC(C)N=C=CCBr  156 ± 3
C=COC.N#CCCBr>>COCCN=C=CCBr  216 ± 3
C=COC.N#CCCBr>>C/N=C(\CC=O)CCBr  312 ± 9
C=COC.N#CCCBr>>COC1CN=C1CCBr  318 ± 9
CS.O=[N+]([O-])CBr>>C[S-].O=[N+](O)CBr  182 ± 9
CS.O=[N+]([O-])CBr>>C[SH]=O.O=NCBr  198 ± 2
CS.O=[N+]([O-])CBr>>CO[N+](=O)CBr.[SH-]  262 ± 9
CC(=O)CBr>>C=C(C)OBr  264 ± 9
CC(=O)CBr>>CC1(Br)CO1  271 ± 2
CC(=O)CBr>>C/C(O)=C\Br  273 ± 2
CC(=O)CBr>>C=C(O)CBr  294 ± 2
CC(=O)CBr>>CCC(=O)Br  336 ± 2
CC(=O)CBr>>C.O=C=CBr  376 ± 2
CC(=O)CBr>>C=C=O.CBr  377 ± 1